Retro-[4+2] cycloaddition, calculated barrier and reaction energy (gas phase, no zero-point energy; products apart; closed-shell steps only)

(barrier, reaction energy; eV)
- FC1=CCCOC1(S)C[SiH3] → C=C/C(F)=C(\S)C[SiH3].C=O: 2.45 ± 0.03, +1.28 ± 0.03
- NC1C=NCNC1 → C=N.C=N/C=C/N: 2.43 ± 0.02, +1.46 ± 0.02
- CCC1=CNCCC1 → C=C.C=C(C=N)CC: 2.71 ± 0.02, +1.56 ± 0.02
- COC1=C=CSCS1 → C#CC(=S)OC.C=S: 1.26 ± 0.03, +0.91 ± 0.03
- CC1(Cl)NOC=CO1 → CC(=N)Cl.O=CC=O: 1.35 ± 0.02, -1.03 ± 0.03
- CC1=CNCCC1=N → C=C.CC(=C=N)C=N: 3.39 ± 0.02, +2.24 ± 0.02
- NC1CCC=CO1 → C=CC=O.C=CN: 1.94 ± 0.02, +1.36 ± 0.02
- COC1=C=CSCS1 → C=S.COC#CC=S: 1.68 ± 0.02, +1.65 ± 0.02
- ClC1=C[C@@H]2ON1S[Si@H]2Cl → Clc1ccon1.S=[SiH]Cl: 0.18 ± 0.03, -0.56 ± 0.03
- C1=COCSN=1 → C#CN=S.C=O: 1.82 ± 0.02, +1.20 ± 0.09